Calculated barriers (gas phase, no zero-point energy; relative to separate molecules; closed-shell steps only)

CC1=C(F)C(F)CSC1=O
→ Cc1c(F)ccsc1=O.F: barrier 2.48 ± 0.03 eV
→ CC(=C=O)/C(F)=C(/F)CS: barrier 2.84 ± 0.03 eV
→ CC1=C([O-])[S+]=C[C@@H](F)[C@H]1F: barrier 3.00 ± 0.03 eV
→ C=S.CC(=C=O)/C(F)=C/F: barrier 3.06 ± 0.03 eV
→ CC(=C=O)[C@@H](F)[C@H](F)C=S: barrier 3.14 ± 0.03 eV
→ C=C1C(=O)SCC=C1F.F: barrier 3.33 ± 0.03 eV
→ C/C(C=O)=C(\F)C(F)C=S: barrier 3.42 ± 0.03 eV
→ CC1=C(O)SCC(F)=C1F: barrier 4.01 ± 0.03 eV
→ C=C(F)/C(F)=C(/C)C(O)=S: barrier 4.20 ± 0.03 eV


C=C(C(C)C)P(N)C(C)N
→ CC(C)[C@@]1(C)NP1[C@H](C)N: barrier 3.10 ± 0.03 eV
→ C=CP(N)C(=C)C(C)C.N: barrier 3.30 ± 0.03 eV
→ C=C(C(C)C)P(N)(N)=CC: barrier 3.54 ± 0.03 eV
→ CC(C)[C@@H]1CC[C@@H](N)P1N: barrier 4.49 ± 0.03 eV


O/N=C(/F)C#CCl
→ O=NC(F)=C=CCl: barrier 1.55 ± 0.03 eV
→ O=N/C(F)=C/[C]Cl: barrier 2.06 ± 0.03 eV
→ O/C(Cl)=C1N=C\1F: barrier 2.32 ± 0.02 eV
→ [O-]/[NH+]=C(/F)C#CCl: barrier 2.58 ± 0.02 eV
→ ON=C=C=C(F)Cl: barrier 3.27 ± 0.02 eV


CC(=O)C(F)Cl.CC(C)SC=O
→ C/C(OC(O)SC(C)C)=C(\F)Cl: barrier 1.91 ± 0.04 eV
→ CC(=O)C(F)(Cl)C=O.CC(C)S: barrier 2.98 ± 0.04 eV


CONCCN
→ CO.N=CCN: barrier 2.61 ± 0.02 eV


CCOC1=CC1C
→ C=C.CC1CC1=O: barrier 2.06 ± 0.01 eV
→ C=C.CC1C=C1O: barrier 3.01 ± 0.01 eV


C=C=C(Br)C(=C)CC(C)F
→ C=C[C@@]1(Br)C[C@H](F)CC1=C: barrier 2.43 ± 0.09 eV
→ C=C=C(Br)C(=C)CC=C.F: barrier 2.77 ± 0.03 eV
→ C=C1C(Br)=CC[C@@H]1[C@@H](C)F: barrier 4.58 ± 0.03 eV


C=C[C@@](C)(N)[C@@H](C)C=S
→ C/C=C/SC/C=C(\C)N: barrier 1.10 ± 0.03 eV
→ C=CC(C)([NH3+])/C(C)=C/[S-]: barrier 2.23 ± 0.03 eV
→ C=CC(=C)C(C)C=S.N: barrier 3.15 ± 0.03 eV
→ C[C@@]1(N)CCC[C@H]1C=S: barrier 4.29 ± 0.03 eV